Computed reactions, easiest found (gas phase, no zero-point energy; reactants and products apart)

reaction, barrier, reaction energy (kcal/mol)
C=C(NC)SN.CPN1CC1N -> C[NH2+][C-](CP(C)N1CC1N)SN | 52 ± 1 | 19 ± 1
CSC(F)=C=C(F)C(C)=S -> CSS/C(C)=C(/F)C#CF | 35 ± 1 | 11 ± 1
CSC(F)=C=C(F)C(C)=S -> C=S.CC(=S)C(F)C#CF | 59 ± 1 | 46 ± 1
CSC(F)=C=C(F)C(C)=S -> C=C(S)C(F)=C=C(F)SC | 61 ± 1 | 2 ± 1
CSC(F)=C=C(F)C(C)=S -> CC(=S)/C(F)=C(/C)C(F)=S | 64 ± 1 | -25 ± 1
C=CC1(C(=C)O)CO1 -> C=CC(C=O)C(=C)O | 47 ± 2 | -17 ± 1
C=CC1(C(=C)O)CO1 -> C=C[C-]([O+]=C)C(=C)O | 49 ± 2 | 36 ± 1
C=CC1(C(=C)O)CO1 -> C[C@@H]1CC(=O)[C@]12CO2 | 53 ± 1 | -6 ± 1
C=CC1(C(=C)O)CO1 -> C[C@@H]1CC(=O)[C@@]12CO2 | 55 ± 1 | -6 ± 1
C=CC1(C(=C)O)CO1 -> C=C/C(C=O)=C(/C)O | 61 ± 2 | -29 ± 1
C=CC1(C(=C)O)CO1 -> C=C=C(CO)C(=C)O | 68 ± 1 | 0 ± 1
C=CC1(C(=C)O)CO1 -> C=C1O[C@@H](C)[C@]12CO2 | 71 ± 1 | 9 ± 1
C=CC1(C(=C)O)CO1 -> C#CO.C/C=C1\CO1 | 86 ± 1 | 60 ± 1
C=C/C=C1/CO1.N#CNC(O)S -> C=CC[C@@]1(N(C#N)[C@@H](O)S)CO1 | 42 ± 1 | -25 ± 1
N#COC1CO1.N/C(F)=C(/N)S -> N=C(O[C@@H]1CO1)[C@](N)(F)C(N)=S | 14 ± 1 | -45 ± 1
N#COC1CO1.N/C(F)=C(/N)S -> N=C(F)[C@@](N)(S)C(=N)O[C@H]1CO1 | 24 ± 1 | -32 ± 1
N#COC1CO1.N/C(F)=C(/N)S -> N=C(F)[C@@](N)(S)C(=N)O[C@@H]1CO1 | 25 ± 1 | -34 ± 1
N/C(Br)=C1/ONCC1=O -> N=C(Br)C1=C(O)CNO1 | 11 ± 1 | 5 ± 1
N/C(Br)=C1/ONCC1=O -> Br.N=C=C1ONCC1=O | 52 ± 1 | 33 ± 1